Computed reactions, easiest found (gas phase, no zero-point energy; reactants and products apart; closed-shell steps only; from a machine-learned potential, ±0.6 kcal/mol)

Reactions of CCC(C)(C=N)CN

| product | barrier (kcal/mol) | reaction energy (kcal/mol) | kind |
|---|---|---|---|
| C=N.CC/C(C)=C/N | 46 | 24 |  |
| C/C(=C/N)CN.C=C | 58 | 27 | loss of ethylene |
| C#N.CCC(C)CN | 101 | 11 | loss of hydrogen cyanide |
| C=N.CCC(C)C=N | 102 | 23 |  |

Reactions of C/C(=C\N)CBr.C=C(C)ONS

| product | barrier (kcal/mol) | reaction energy (kcal/mol) | kind |
|---|---|---|---|
| C[C@@H](C[C@](C)(C=N)CBr)ONS | 48 | -20 | addition |